Computed reactions, easiest found (gas phase, no zero-point energy; relative to separate molecules)

reaction, barrier, reaction energy (kcal/mol)
C=P(C)(C)C.ClCc1ccccn1>>CP1(C)(C)CC2(CCl)C=CC=CN21  17.1 ± 1.0  -3.2 ± 1.0
BrC[C@]12C[C@H]1N2>>C=CC(=N)CBr  30.7 ± 0.4  -41.5 ± 0.4
BrC[C@]12C[C@H]1N2>>C=C1NC1CBr  45.9 ± 0.5  -14.9 ± 0.4
BrC[C@]12C[C@H]1N2>>BrCC1C[C]N1  56.8 ± 0.5  5.2 ± 0.4
BrC[C@]12C[C@H]1N2>>BrCC1CC=N1  57.0 ± 0.5  -30.1 ± 0.4
C[C@H]1[C@@H]2PN12.N#CC1CP1O>>C[C@H]1[C@@H]2P[C@@H](C#N)CP(O)N12  33.2 ± 0.8  -53.2 ± 0.8
C[C@H]1[C@@H]2PN12.N#CC1CP1O>>C[C@H]1[C@H]2N1P2/N=C/[C@H]1CP1O  45.3 ± 0.8  -15.9 ± 0.8
FB(F)F.N#Cc1ccccn1>>FB(F)/N=C(\F)c1ccccn1  33.5 ± 0.8  11.8 ± 0.8
FB(F)F.N#Cc1ccccn1>>N#CC1=[N+]=CCC([B-](F)(F)F)=C1  66.0 ± 0.9  56.7 ± 0.9
FB(F)F.N#Cc1ccccn1>>FB(F)N=C=C1N=CC=CC1F  74.4 ± 0.8  55.7 ± 0.9